Isomers by computed energy, eV (electronic energies, gas phase; best shapes found)

| isomer | energy |
|---|---|
| CCC(=C=O)C=O | 0.00 |
| CC=C(C=O)C=O | 0.17 ± 0.01 |
| O=CC1(C=O)CC1 | 0.43 ± 0.01 |
| CCC1=COC1=O | 0.65 ± 0.01 |

---

| isomer | energy |
|---|---|
| NC(=O)CSSCc1cccs1 | 0.00 |
| N=C(O)CSSCc1cccs1 | 0.59 ± 0.04 |
| N/C(O)=C\SSCc1cccs1 | 0.86 ± 0.04 |

---

| isomer | energy |
|---|---|
| CCC(=N)C(C)(S)CC | 0.00 |
| C/C=C(\N)[C@@H](C)[C@H](C)S | 0.15 ± 0.03 |
| C/C=C(\N)C(C)(S)CC | 0.18 ± 0.03 |

---

| isomer | energy |
|---|---|
| C[C@@]1(Cl)CCO[C@H]1S | 0.00 |
| CC(Cl)CCOC=S | 0.15 ± 0.03 |
| CC(Cl)(C=S)CCO | 0.49 ± 0.03 |

---

| isomer | energy |
|---|---|
| C=CS/C(=C\C)N=N | 0.00 |
| C=CS/C(=C/C)N=N | 0.04 ± 0.02 |
| C=CSC1=NNC1C | 0.13 ± 0.02 |
| CC1=C2SC(C)N2N1 | 1.66 ± 0.02 |

---

| isomer | energy |
|---|---|
| CC(=O)CCSSCCl | 0.00 |
| CC(=O)CSCSCCl | 0.28 ± 0.03 |
| C/C(O)=C/CSSCCl | 0.33 ± 0.03 |
| C=C(O)CCSSCCl | 0.44 ± 0.03 |
| CC1(SCCl)CCSO1 | 0.92 ± 0.03 |